Isomers by computed energy, kcal/mol (gas phase, electronic energies; best shapes found)

isomer,energy
CC1(C)CCCP1,0.0
CCCC1(C)CP1,15.8 ± 0.5
CCCP=C(C)C,16.2 ± 0.5
C=C(C)CCCP,21.0 ± 0.5

---

isomer,energy
C=C1OC(C)(C)C=C1OC,0.0
C=COC(C)(C)C(C)=C=O,9.8 ± 0.4
COC(=C=C(C)C)CC=O,23.6 ± 0.4
C=COC(C)(C)C#COC,52.1 ± 0.4

---

isomer,energy
CN[SiH](C)N(C)C(=O)N(C)C,0.0
CN(C)C(=O)N(C)N[SiH](C)C,32.7 ± 0.8
CN(C)C1(O)N(C)N1[SiH](C)C,66.6 ± 0.8

---

isomer,energy
C/N=C/CNC(=O)O,0.0
O=C(O)NCC1CN1,9.8 ± 0.6
OC1(O)NCC2CN21,25.7 ± 0.6
[CH2-]/[NH+]=C/CNC(=O)O,30.4 ± 0.6
OC(O)=NCC1CN1,32.5 ± 0.6

---

isomer,energy
CC(F)COC=O,0.0
CC(F)(C=O)CO,10.9 ± 0.5
C[C@@]1(F)CO[C@H]1O,21.2 ± 0.5

---

isomer,energy
N/N=C(\COO)N=S,0.0
N/N=C1\COON1S,14.6 ± 2.1
[NH2+]=N/C(CO[O-])=N\S,21.8 ± 2.1